ClCC1=CCC1 with 8 partners: lowest computed barriers found (gas phase, no zero-point energy; relative to the pair in contact; products in contact; ±0.6 kcal/mol)

| partner | products | barrier (kcal/mol) | reaction energy (kcal/mol) |
|---|---|---|---|
| hydronium | ClC[C+]1CCC1.O | 6 | 5 |
| methoxide | CO.ClCC1=[C-]CC1 | 7 | 6 |
| cyanomethanide | C=C1CCC1CC#N.[Cl-] | 9 | -51 |
| methaniminium | [NH3+]CC1CC=C1CCl | 10 | -27 |
| fluoride | C=C1CCC1F.[Cl-] | 10 | -27 |
| cyanide | N#CCC1=CCC1.[Cl-] | 12 | -37 |
| chloride | C=C1CCC1Cl.[Cl-] | 21 | 0 |
| methoxymethyl cation | C=C1C=CC1.C[OH+]CCl | 34 | 7 |